Isomers, calculated energies in eV (gas phase, no zero-point energy; best shapes found; machine-learned potential, ±0.02 eV)

CC(CN)C(=N)C=N < CC1CNNCC1=N < CNNCC(C)C#N < CCCNNCC#N < C=NNCC(=N)CC < CC1C[N-]NCC1=[NH2+] < CC1=C([NH-])CN[NH2+]C1 < CC1[CH-]N[NH2+]CC1=N
0.00, 0.55, 0.67, 0.72, 0.94, 2.53, 2.96, 3.56

---

C=CC(F)CBr < C=CC(Br)CF < F[C@H]1C[C@H]1CBr
0.00, 0.02, 0.36

---

C=C/C(C)=C\C(=O)F < Cc1cc(F)oc1C < C=C1OC(F)C=C1C < C=C=C(C)CC(=O)F < CC1=C(C)C1C(=O)F < C=C=C(C)/C=C(\O)F
0.00, 0.11, 0.31, 0.70, 1.07, 1.48

---

CCC(C)(C)C(=O)Br < CC/C(C)=C\OCBr < CC/C(C)=C(/Br)OC
0.00, 1.24, 1.35

---

ClCC1C=CC=NC1 < ClCN1C=CC=CC1 < C=C/C=C\C=N\CCl < ClCN1[C@H]2C=CC[C@H]21 < C=CC/C=C\N=C\Cl < ClC[N+]1=CCC=C[CH-]1 < Cl/C=[N+]1/[CH-]C=CCC1
0.00, 0.09, 0.72, 0.83, 0.87, 1.25, 1.48

---

SC1=CC(Br)CC1 < C=C1SCCC1Br < C=CC(Br)C(C)=S < C=CC(Br)C(=C)S < C=C(S)[C@H]1C[C@@H]1Br
0.00, 0.01, 0.79, 0.95, 1.23